Computed reactions, easiest found (electronic energies, gas phase; reactants and products apart)

Start: C=C/C=C/OC.N#CC[SiH2]Cl
  COC/C=C\C[SiH](Cl)CC#N   barrier 26.5 ± 0.8 kcal/mol, ΔE = -27.2 ± 0.8 kcal/mol  (addition)
  C/C=C\[C@@H](OC)[C@@H](C#N)[SiH2]Cl   barrier 41.0 ± 0.8 kcal/mol, ΔE = -17.9 ± 0.8 kcal/mol  (addition)
  C=C[C@@H](COC)[Si@@H](Cl)CC#N   barrier 44.7 ± 0.8 kcal/mol, ΔE = -27.6 ± 0.8 kcal/mol  (addition)
  CO/C=C/CCN=C=C[SiH2]Cl   barrier 44.9 ± 0.8 kcal/mol, ΔE = 3.7 ± 0.8 kcal/mol  (addition)

* * *

Start: C=C/C=C\OC.[SiH3][SiH2]Cl
  COC/C=C\C[SiH2][SiH2]Cl   barrier 31.1 ± 0.6 kcal/mol, ΔE = -24.8 ± 0.6 kcal/mol  (addition)
  COC/C=C\C[SiH]([SiH3])Cl   barrier 31.4 ± 0.6 kcal/mol, ΔE = -27.3 ± 0.6 kcal/mol  (addition)
  C/C=C\C(OC)[SiH2][SiH2]Cl   barrier 34.9 ± 0.6 kcal/mol, ΔE = -23.6 ± 0.6 kcal/mol  (addition)
  COC/C=C/C[SiH2][SiH2]Cl   barrier 51.3 ± 0.6 kcal/mol, ΔE = -25.5 ± 0.6 kcal/mol  (addition)
  COC/C=C/C[SiH]([SiH3])Cl   barrier 51.4 ± 0.6 kcal/mol, ΔE = -27.7 ± 0.6 kcal/mol  (addition)

* * *

Start: C=C/C=C/OC.[SiH3]Cl
  COC/C=C\C[SiH2]Cl   barrier 31.0 ± 0.6 kcal/mol, ΔE = -25.2 ± 0.6 kcal/mol  (addition)
  CO/C=C/CC[SiH2]Cl   barrier 42.0 ± 0.6 kcal/mol, ΔE = -29.1 ± 0.6 kcal/mol  (addition)
  C=CC(COC)[SiH2]Cl   barrier 43.9 ± 0.6 kcal/mol, ΔE = -24.3 ± 0.6 kcal/mol  (addition)
  COC/C=C/C[SiH2]Cl   barrier 50.6 ± 0.6 kcal/mol, ΔE = -25.5 ± 0.6 kcal/mol  (addition)

* * *

Start: C=C/C=C/OC.FC(F)(F)c1ccc([SiH2]Cl)cc1
  COC/C=C/C[SiH](Cl)c1ccc(C(F)(F)F)cc1   barrier 53.1 ± 1.3 kcal/mol, ΔE = -27.1 ± 1.3 kcal/mol  (addition)

* * *

Start: C=C/C=C/OC.CS(=O)(=O)[SiH2]Cl
  COC/C=C/C[SiH](Cl)S(C)(=O)=O   barrier 43.2 ± 0.8 kcal/mol, ΔE = -28.6 ± 0.8 kcal/mol  (addition)
  C.C=C/C=C/O[SiH](Cl)S(C)(=O)=O   barrier 54.4 ± 0.8 kcal/mol, ΔE = -45.5 ± 0.8 kcal/mol

* * *

Start: C=C/C=C/OC.Cl[SiH2]C1CC1
  COC/C=C/C[SiH](Cl)C1CC1   barrier 51.6 ± 0.8 kcal/mol, ΔE = -26.4 ± 0.8 kcal/mol  (addition)
  CO[C@@H]1C=CCCC[C@@H]1[SiH2]Cl   barrier 66.3 ± 2.2 kcal/mol, ΔE = -38.7 ± 0.8 kcal/mol

* * *

Start: C#CC[SiH2]Cl.C=C/C=C/OC
  COC1C=CCC=C1C[SiH2]Cl   barrier 26.1 ± 0.8 kcal/mol, ΔE = -56.4 ± 0.8 kcal/mol  ([4+2] cycloaddition)
  C#CC[Si@@H](Cl)[C@@H](/C=C\C)OC   barrier 30.7 ± 0.8 kcal/mol, ΔE = -22.3 ± 0.8 kcal/mol  (addition)
  C=CC(C=C=C[SiH2]Cl)COC   barrier 37.9 ± 0.8 kcal/mol, ΔE = -18.7 ± 0.8 kcal/mol  (addition)
  C#CC[SiH](Cl)C/C=C/COC   barrier 52.7 ± 0.8 kcal/mol, ΔE = -26.3 ± 0.8 kcal/mol  (addition)

* * *

Start: C=C/C=C/OC.CC[SiH2]Cl
  CC[SiH](Cl)C/C=C\COC   barrier 34.3 ± 0.7 kcal/mol, ΔE = -25.3 ± 0.7 kcal/mol  (addition)
  C/C=C\[C@@H](OC)[Si@H](Cl)CC   barrier 34.6 ± 0.7 kcal/mol, ΔE = -23.4 ± 0.7 kcal/mol  (addition)
  C/C=C/[C@@H](OC)[Si@H](Cl)CC   barrier 48.6 ± 2.1 kcal/mol, ΔE = -23.5 ± 0.7 kcal/mol  (addition)
  CC[SiH](Cl)C/C=C/COC   barrier 52.2 ± 0.7 kcal/mol, ΔE = -26.0 ± 0.7 kcal/mol  (addition)
  C=CC[C@@H](OC)[C@H](C)[SiH2]Cl   barrier 87.0 ± 0.7 kcal/mol, ΔE = -16.8 ± 0.7 kcal/mol  (addition)
  CO/C=C/CCCC[SiH2]Cl   barrier 94.7 ± 0.8 kcal/mol, ΔE = -18.5 ± 0.7 kcal/mol  (addition)